Computed reactions and their energies (gas phase, electronic energies; products apart; from a machine-learned potential, ±0.6 kcal/mol)

reaction, reaction energy (kcal/mol)
O=NC(CO)CC1CC1 -> C=O.O/N=C/CC1CC1 | 4.5
O=NC(CO)CC1CC1 -> C=O.O/N=C\CC1CC1 | 5.1
O=NC(CO)CC1CC1 -> OC/C(CC1CC1)=N\O | -17.1
O=NC(CO)CC1CC1 -> C=C1CC1.OC/C=N\O | 21.5
O=NC(CO)CC1CC1 -> C=O.O=NCCC1CC1 | 20.3